Easiest reactions found, calculated (gas phase, no zero-point energy; products apart; closed-shell steps only; machine-learned potential, ±0.6 kcal/mol)

Reactions of C[C@@H]1[C@H]2C=C[C@@H]1[C@](C)(N)O2

| product | barrier (kcal/mol) | reaction energy (kcal/mol) |
|---|---|---|
| CC(N)=O.CC1C=CC=C1 | 31 | -8 |
| CC(=N)[C@H]1C=C[C@@H](O)[C@H]1C | 42 | -7 |
| C[C@H]1[C@@H]2[C@@H]3C[C@H]1O[C@@]2(C)N3 | 67 | -5 |

* * *

Reactions of S=C=N[C@@H]1C2=C[C@@H]21

| product | barrier (kcal/mol) | reaction energy (kcal/mol) |
|---|---|---|
| S=C=NC=C1C=C1 | 41 | -27 |

* * *

Reactions of CS[C@@H](C)[C@@H](C)[SiH3]

| product | barrier (kcal/mol) | reaction energy (kcal/mol) |
|---|---|---|
| C=CC(C)[SiH3].CS | 67 | 23 |
| C[CH-][S+](C)[SiH2]CC | 93 | 41 |
| C=CSC.CC[SiH3] | 108 | 22 |
| CCC(C[SiH3])SC | 109 | -2 |

* * *

Reactions of C[C@@]1(CS)O[C@]1(O)NN

| product | barrier (kcal/mol) | reaction energy (kcal/mol) |
|---|---|---|
| CC(O)(CS)C(=O)NN | 20 | -33 |
| CC(O)(CS)/C(O)=N/N | 22 | -25 |
| C=C(CS)C(O)(O)NN | 54 | -10 |
| C/C(=C\S)C(O)(O)NN | 55 | -14 |
| C/C(=C/S)C(O)(O)NN | 64 | -12 |
| CC1(CS)O/C1=N\N.O | 67 | 18 |
| CC1(CS)O/C1=N/N.O | 70 | 21 |
| CC1(CS)OC1=O.NN | 78 | 15 |

* * *

Reactions of C[C@@H]1C[C@]1(F)C#CN=O

| product | barrier (kcal/mol) | reaction energy (kcal/mol) |
|---|---|---|
| C=CCC(F)=C=CN=O | 34 | -13 |
| C[C@@H]1[C@H]2C(=C=NO)[C@@]12F | 60 | 13 |

* * *

Reactions of CC(Cl)C(C)(C)NO

| product | barrier (kcal/mol) | reaction energy (kcal/mol) |
|---|---|---|
| C=CC(C)(C)NO.Cl | 55 | 22 |
| C=C(C)C(C)Cl.NO | 100 | 24 |